Easiest computed reactions found for C=CCC(=C)C, by partner (gas phase, no zero-point energy; relative to separate molecules; machine-learned potential, ±0.5 kcal/mol)

| partner | products | barrier (kcal/mol) | reaction energy (kcal/mol) |
|---|---|---|---|
| formaldehyde oxide | C=CCC1(C)CCOO1 | -2 | -68 |
| cyclopentadiene | C=CC[C@@]1(C)C[C@H]2C=C[C@@H]1C2 | 21 | -25 |
| pyridine | C=C(C)C[C@@H]1C[C@@H]2C=C[C@H]1N=C2 | 30 | -6 |
| hydrogen fluoride | C=CCC(C)(C)F | 40 | -18 |
| methanethiol | C=C(C)CC(C)SC | 45 | -25 |